Calculated reactions (gas phase, electronic energies; from a machine-learned potential, ±0.5 kcal/mol)

Reactant: CC#C/C(C)=N\C
Product: C=NC(C)=C=CC
Barrier: 44 kcal/mol

Reactant: CC#C/C(C)=N\C
Product: C=C(C#CC)NC
Barrier: 66 kcal/mol

Reactant: CC#C/C(C)=N\C
Product: C=C=C=C(C)NC
Barrier: 80 kcal/mol

Reactant: CC#C/C(C)=N\C
Product: CC1=C=C(C)NC1
Barrier: 95 kcal/mol